Isomers, calculated energies in kJ/mol (gas phase, no zero-point energy; best shapes found; ±3 kJ/mol)

CS/C(CO)=C(\N)CC(=N)N < CSC(CO)C(=N)C=C(N)N < CS/C(CO)=C(\N)C=C(N)N < CSC1=C(N)C(C(N)N)OC1 < CS/C(CO)=C(N)/C=C(/[NH-])[NH3+]
0, 10, 21, 24, 154

N[C@@H](CO)[C@@]1(N)C=N1 < N=C1CNOCC1N < N[C@H]1CON2C[C@]12N
0, 11, 73

CC(=O)CC(N)C#N < C/C(O)=C/C(N)C#N < C=C1CC(N)C(=N)O1 < C=C(O)CC(N)C#N < C[C@]1(O)C[C@@]1(N)C#N
0, 29, 34, 42, 82

N=C1COCC1(N)C(F)F < CNC(C#N)(CO)C(F)F < COCC(N)(C#N)C(F)F < COCC(N)C(F)(F)C#N
0, 13, 15, 41